Computed reactant, transition state and product (gas phase, electronic energies; machine-learned potential, ±0.6 kcal/mol)

C[C@@H]1OPC[C@@H](Cl)O1 → CC1OC=CPO1.Cl (loss of hydrogen chloride)

16
reactant, positions in Å
C 2.14 -0.85 0.68
C 0.96 -0.10 0.14
O 0.55 0.85 1.10
P -0.72 1.83 0.72
C -1.88 0.54 0.10
C -1.21 -0.55 -0.72
Cl -0.89 0.04 -2.41
O -0.05 -1.04 -0.13
H 2.94 -0.16 0.91
H 1.84 -1.37 1.59
H 2.48 -1.58 -0.05
H 1.20 0.44 -0.79
H -0.29 2.25 -0.57
H -2.33 0.07 0.97
H -2.67 1.01 -0.48
H -1.86 -1.41 -0.86

16
transition state, 40.4 kcal/mol above the reactant
C 2.21 -0.78 0.47
C 0.93 -0.08 0.17
O 0.54 0.73 1.23
P -0.78 1.71 1.00
C -1.87 0.49 0.13
C -1.31 -0.83 -0.06
Cl -0.81 0.39 -2.68
O -0.09 -1.16 0.01
H 3.00 -0.03 0.55
H 2.14 -1.31 1.42
H 2.45 -1.47 -0.33
H 0.88 0.43 -0.79
H -0.35 2.34 -0.19
H -2.88 0.41 0.51
H -1.89 0.79 -0.97
H -1.96 -1.67 -0.26

16
product, 13.4 kcal/mol relative to the reactant
C 2.22 -0.79 0.52
C 0.87 -0.19 0.28
O 0.56 0.70 1.33
P -0.79 1.62 1.14
C -1.83 0.38 0.34
C -1.37 -0.87 0.14
Cl -1.06 1.00 -3.07
O -0.08 -1.25 0.23
H 2.97 -0.01 0.54
H 2.21 -1.31 1.48
H 2.45 -1.50 -0.27
H 0.81 0.35 -0.67
H -0.43 2.35 -0.03
H -2.89 0.54 0.25
H -1.42 0.64 -1.89
H -2.01 -1.70 -0.11

Bond lengths, start to saddle to product (Å; atoms in order): C5–H15 1.09, 1.14, 2.29; C6–Cl7 1.82, 2.93, 3.73; Cl7–H15 2.80, 2.06, 1.29